Calculated start, saddle point and product (gas phase, electronic energies; machine-learned potential, ±2 kJ/mol)

CC(C)CNCN → C=N.CC(C)CN

Start (Å)
C -1.4 0.7 1.4
C -0.5 -0.6 1.1
C -1.3 -1.8 1.2
C 0.2 -0.5 -0.2
N 1.2 0.7 -0.2
C 1.9 0.8 -1.5
N 1.1 1.4 -2.5
H -1.8 0.6 2.3
H -2.2 0.7 0.6
H -0.8 1.6 1.3
H 0.3 -0.6 1.9
H -1.8 -1.9 2.1
H -2.1 -1.8 0.4
H -0.7 -2.7 1.0
H 0.7 -1.4 -0.4
H -0.5 -0.3 -1.0
H 1.9 0.5 0.5
H 2.7 1.4 -1.3
H 2.2 -0.2 -1.9
H 0.7 2.3 -2.2
H 0.3 0.9 -2.8

Saddle point (Å), 234 kJ/mol above the start
C -1.4 0.8 1.1
C -0.5 -0.5 1.1
C -1.3 -1.7 1.3
C 0.3 -0.6 -0.1
N 1.2 0.6 -0.4
C 1.9 0.7 -1.8
N 1.1 1.7 -2.3
H -2.0 0.8 2.0
H -2.1 0.7 0.2
H -0.8 1.7 1.0
H 0.2 -0.4 2.0
H -1.9 -1.7 2.2
H -2.0 -1.8 0.5
H -0.7 -2.6 1.3
H 0.9 -1.5 -0.1
H -0.3 -0.6 -1.0
H 1.8 0.7 0.4
H 2.9 0.9 -1.6
H 1.8 -0.3 -2.2
H 0.7 1.5 -0.8
H 0.5 1.4 -3.0

Product (Å), +70 kJ/mol from the start
C -1.5 0.7 1.3
C -0.6 -0.5 1.4
C -1.5 -1.8 1.5
C 0.3 -0.6 0.3
N 1.3 0.4 0.1
C 2.1 1.1 -2.9
N 1.5 1.8 -3.8
H -2.2 0.8 2.1
H -2.1 0.7 0.4
H -0.9 1.6 1.3
H -0.0 -0.5 2.3
H -2.2 -1.7 2.4
H -2.1 -1.9 0.6
H -0.9 -2.7 1.6
H 0.9 -1.6 0.3
H -0.2 -0.7 -0.7
H 1.8 0.5 1.0
H 2.9 1.5 -2.3
H 1.9 0.0 -2.8
H 0.9 1.3 -0.1
H 0.8 1.3 -4.3

Changing bonds at start, saddle and product (Å; atoms numbered as listed): N5–C6 1.46, 1.56, 3.22; N7–H20 1.01, 1.54, 3.80; N5–H20 2.59, 1.17, 1.01